Computed reactions, easiest found (gas phase, no zero-point energy; reactants and products apart; closed-shell steps only)

product, barrier, reaction energy (kcal/mol)

C=CN[C@@]1(CC)SP[C@@H]1C
C=C/[NH+]=C(\CC)C(C)P[S-]	21.7 ± 0.7	4.8 ± 0.7
C=CNPC(C)C(=S)CC	55.0 ± 0.7	5.6 ± 0.7
C/C=C1/SPC1C.CC=N	58.8 ± 0.8	16.3 ± 0.7
C=CN/C(=C/C)CC.P=S	60.5 ± 2.1	26.3 ± 0.7
C/C=N/[C@@]1(CC)SP[C@@H]1C	66.3 ± 0.7	-3.7 ± 0.7
C=CN.CCC1=C(C)PS1	71.5 ± 0.7	16.6 ± 0.7

---

C=COC(=S)C(=C)CC
CCC(=C=S)CCC=O	48.4 ± 0.6	-1.9 ± 0.6
C=C(CC)C(=S)CC=O	59.2 ± 0.6	-7.2 ± 0.6
C=C=O.CCC(C)=C=S	65.0 ± 0.6	18.9 ± 0.6
C#C.C=C(CC)C(O)=S	81.5 ± 0.7	28.1 ± 0.6
CCC1(C)C=COC1=S	94.9 ± 0.6	-20.0 ± 0.6

---

CC(N)(F)C1CC1
CC(=N)C1CC1.F	41.7 ± 0.5	15.1 ± 0.5
C=C(N)C1CC1.F	42.9 ± 0.5	20.4 ± 0.5
CC(N)=C1CC1.F	48.4 ± 0.5	29.7 ± 0.5
C[C@@]1(N)CC[C@H]1F	63.6 ± 0.5	4.6 ± 0.5
C/C(N)=C/CCF	71.4 ± 0.5	-0.6 ± 0.5
C=C(F)C1CC1.N	78.7 ± 0.5	25.5 ± 0.5
CC([NH3+])(F)[C-]1CC1	82.1 ± 0.5	81.0 ± 0.5

---

CNOC(NN[SiH3])/C(C)=C/N
CC(/C=N/N[SiH3])=C\N.CNO	61.2 ± 0.8	3.6 ± 0.8
C/C(=C\N)C(O)NN[SiH3].C=N	61.6 ± 0.8	-18.2 ± 0.8
CNO[C@@H]1NN([SiH3])[C@H](N)[C@H]1C	70.0 ± 0.9	-11.0 ± 0.8
CNO[C@@H](NN[SiH3])[C@@H](C)C=N	72.3 ± 0.8	0.6 ± 0.8

---

C#CC=S.CN(C)NCBr
CN(C)[NH+](C=C=C[S-])CBr	20.4 ± 0.7	11.5 ± 0.7

---

CCC(=S)C#CC(C)(C)Br
CCC(=S)C(Br)=C=C(C)C	43.4 ± 2.1	-1.2 ± 0.7
Br.C=C(C)C#CC(=S)CC	47.6 ± 2.1	17.7 ± 0.7
C=C.CC(C)(Br)C=C=C=S	57.9 ± 0.8	27.5 ± 0.7
CCC(S)=C=C1CC1(C)Br	68.8 ± 0.8	20.8 ± 0.7
CC(C)(Br)C1CCC2=C1S2	75.7 ± 2.1	24.4 ± 0.7
CC1SC1=C=CC(C)(C)Br	80.1 ± 2.2	5.9 ± 0.7